Addition, calculated reaction energy (gas phase, no zero-point energy; relative to separate molecules; closed-shell steps only; from a machine-learned potential, ±0.8 kcal/mol)

reaction energy in kcal/mol
N/C=N\CPN.NC#CC=S>>NP/C=N/C(N)/C(N)=C/C=S  -40
N=C/C(O)=C\N.S=c1[nH][nH]scno1>>N=CC(O)(CN)Sc1n[nH]scno1  -6
CC#CPCC.NC(=S)C1=CS1>>CCP=C=C(C)SC(N)C1=CS1  -3
C/C=C/OC=O.C=NOC(N)F>>C=NO[C@H](F)N[C@H](C)COC=O  -18
N#COC1CO1.OC1=CNC1Br>>N=C(O[C@H]1CO1)[C@H]1N[C@@H](Br)C1=O  -47
C1=NC=NCC1.O=C=C1O[SiH2]1>>O/C(=C1/O[SiH2]1)N1C=CCN=C1  -24